Calculated reactions, lowest barriers found (gas phase, no zero-point energy; reactants and products apart; ±2 kJ/mol)

# CC(C)C[SiH2]C=O
- CC(C)C[SiH3].[C-]#[O+]: activation energy 198 kJ/mol, ΔE = -10 kJ/mol  (loss of carbon monoxide)
- CC(C)C[SiH]1CO1: activation energy 218 kJ/mol, ΔE = -39 kJ/mol
- CC(C)C/[SiH]=C/O: activation energy 264 kJ/mol, ΔE = 105 kJ/mol  ([1,3] hydrogen shift)
- CC(C)C/[SiH]=C\O: activation energy 266 kJ/mol, ΔE = 105 kJ/mol  ([1,3] hydrogen shift)
- C[C@H]1C[SiH2][C@H](O)C1: activation energy 329 kJ/mol, ΔE = -42 kJ/mol
- C[C@@H]1C[Si@H](C=O)C1.[H][H]: activation energy 349 kJ/mol, ΔE = 126 kJ/mol  (loss of hydrogen)
# C=C/C=C/[SiH3].N=C1N[C@H]2C[C@@H]12
- C/C=C\[C@@H]([SiH3])[C@]12C[C@H]1C(=N)N2: activation energy 225 kJ/mol, ΔE = -99 kJ/mol  (addition)